Calculated reactions, lowest barriers found (gas phase, electronic energies; reactants and products apart; closed-shell steps only)

# C=CCN.CBC

| product | barrier (eV) | reaction energy (eV) |
|---|---|---|
| CB(C)CCCN | 0.08 ± 0.02 | -1.43 ± 0.02 |
| CB(C)C(C)CN | 0.12 ± 0.02 | -1.45 ± 0.02 |
| CBC(CC)CN | 0.93 ± 0.02 | -0.91 ± 0.02 |
| C=CC(N)B(C)C.[H][H] | 1.26 ± 0.02 | +0.14 ± 0.02 |
| C.C=C(BC)CN | 1.38 ± 0.02 | -0.23 ± 0.02 |


# COC/C=C/C=O.Nc1ccccc1

| product | barrier (eV) | reaction energy (eV) |
|---|---|---|
| COC[C@H](CC=O)[C@@H]1C=CC=CC1=N | 1.59 ± 0.04 | +0.25 ± 0.04 |
| COCC[C@H](C=O)[C@H]1C=CC=CC1=N | 1.85 ± 0.04 | +0.27 ± 0.04 |
| COC/C=C/C(=O)C1C=CCC(N)=C1 | 2.68 ± 0.04 | +0.35 ± 0.04 |


# C#CCCN.C=P

| product | barrier (eV) | reaction energy (eV) |
|---|---|---|
| NCC=C=CCP | 0.92 ± 0.02 | -1.11 ± 0.02 |
| C=P/C=C/CCN | 1.37 ± 0.02 | -1.80 ± 0.02 |
| C=PC(=C)CCN | 1.40 ± 0.02 | -1.77 ± 0.02 |


# O=C/C=C/c1ccco1.c1c[nH]cn1

| product | barrier (eV) | reaction energy (eV) |
|---|---|---|
| O=C[C@H]1[C@H](c2ccco2)[C@@H]2N=C[C@H]1N2 | 1.27 ± 0.04 | +0.18 ± 0.04 |
| C1=N[C@H]2N[C@@H]1O[C@H]2/C=C/c1ccco1 | 1.47 ± 0.04 | +0.72 ± 0.04 |


# N#C[C@]12C[C@@H](O)C[C@H](CN1)O2

| product | barrier (eV) | reaction energy (eV) |
|---|---|---|
| N#CC1=C[C@@H](O)C[C@@H](O)CN1 | 2.67 ± 0.03 | +0.29 ± 0.03 |
| N#CC1=NC[C@H](O)C[C@H](O)C1 | 3.01 ± 0.03 | +0.26 ± 0.03 |
| N#C[C@]12C=CC[C@H](CN1)O2.O | 3.13 ± 0.03 | +0.66 ± 0.03 |
| N#C[C@]1(O)C[C@@H](O)CC=CN1 | 3.45 ± 0.03 | +0.32 ± 0.03 |
| N#C[C@]1(O)C[C@@H](O)C=CCN1 | 3.45 ± 0.03 | +0.52 ± 0.03 |
| C[C@@]1(C#N)NC[C@@H](CC=O)O1 | 3.97 ± 0.03 | +0.30 ± 0.03 |


# C/C=C/C=O.NN

| product | barrier (eV) | reaction energy (eV) |
|---|---|---|
| CC(/C=C\O)NN | 0.51 ± 0.02 | -0.52 ± 0.02 |


# O=C/C=C/CO.c1c[nH]cn1

| product | barrier (eV) | reaction energy (eV) |
|---|---|---|
| [O-]/C=C\C(CO)n1cc[nH+]c1 | 0.67 ± 0.03 | +0.15 ± 0.03 |
| OC[C@H]1C=CO[C@H]2NC=N[C@@H]12 | 1.08 ± 0.03 | -0.55 ± 0.03 |
| O/C=C/C=C/O.c1c[nH]cn1 | 1.34 ± 0.03 | +0.16 ± 0.03 |
| OC/C=C/[C@H](O)[C@H]1C=NC=N1 | 1.72 ± 0.03 | +0.18 ± 0.03 |
| O=C/C(=C/CO)C1N=CCN1 | 2.84 ± 0.03 | +0.18 ± 0.03 |


# C=C/C=C/OC.NCC1CCC1

| product | barrier (eV) | reaction energy (eV) |
|---|---|---|
| COC/C=C\C[C@@H]1C[C@H](CN)C1 | 2.82 ± 0.04 | -0.67 ± 0.04 |
| CO/C=C/CCNCC1CCC1 | 3.89 ± 0.04 | -0.52 ± 0.04 |